Loss of methane, calculated (gas phase, electronic energies; closed-shell steps only)

barrier in kcal/mol
- CB(O)N1CC1 → C.O=BN1CC1: 66.7 ± 0.4
- CC(=O)C(C)/C(C)=C(/C)N → C.CC(=N)/C(C)=C/C(C)=O: 71.1 ± 0.7
- CO/C=C(\C)S → C.COC=C=S: 76.7 ± 0.4
- C#CC1=CCCC1C → C.C#CC1=CCC=C1: 79.5 ± 0.3
- CC/C(C)=C(\[SiH3])CC → C.C=C([SiH3])C(=C)CC: 80.2 ± 0.6
- C[C@H](NS)[C@@]1(C)CCC=N1 → C.CC(NS)C1=NC=CC1: 82.3 ± 0.7
- CN(C)N(C)C(C)(C#N)O[SiH3] → C.CN1[SiH2]OC(C)(C#N)N1C: 83.0 ± 0.8
- C[C@H]1CC[C@H]1C(C)(C)N → C.CC(=N)[C@@H]1CC[C@@H]1C: 83.1 ± 2.1
- C=CC(C)C(C)(C)O → C.C=CC(C)C(C)=O: 86.9 ± 0.4
- CCC(C)(C)/N=C/N(O)[SiH3] → C.C=C(CC)/N=C/N(O)[SiH3]: 111.4 ± 0.7